[R]C#C with hydroxyborane (addition): calculated barriers against R (electronic energies, gas phase; relative to separate molecules; lowest routes found; from a machine-learned potential, ±2 kJ/mol)

R = acetoxy: BO.C#COC(C)=O → CC(=O)O/C=C/BO

R,barrier / kJ/mol,reaction energy / kJ/mol
acetoxy,50,-272
ethyl,60,-206
acetyl,63,-225
formyl,65,-233
4-pyridyl,68,-215
methoxycarbonyl,70,-234